[4+2] cycloaddition: 6 computed examples (electronic energies, gas phase; relative to separate molecules)

(barrier, reaction energy; kJ/mol)
- CC1=C(N=S)N1.NNC(N)=S → C[C@@]12NC1=NS[C@](N)(NN)S2: -5 ± 9, -191 ± 9
- CC1=C(N=S)N1.NNC(N)=S → C[C@@]12NC1=NS[C@@](N)(NN)S2: -16 ± 9, -180 ± 9
- C=c1osc(=S)c1=C.CC(P)C=O → C[C@@H](P)[C@H]1Cc2osc(=S)c2CO1: 64 ± 4, -158 ± 4
- C=c1osc(=S)c1=C.CC(P)C=O → C[C@@H](P)[C@@H]1Cc2osc(=S)c2CO1: 75 ± 4, -156 ± 4
- C=NC1=NC1.O1C2=C1[SiH2]2 → C1C2=NC[C@@]34O[C@@]3([SiH2]4)N12: 22 ± 3, -376 ± 3
- C/C(O)=C(/C)Cl.C=C(C=O)N=N → C[C@@]1(O)CC(C=O)=NN[C@@]1(C)Cl: 89 ± 4, -244 ± 4